Computed reactant, transition state and product (gas phase, no zero-point energy; ±3 kJ/mol)

CC(C)=C(O)/C=N/CO → C=O.CC(C)=C(O)C=N (loss of formaldehyde)

Start (Å)
C 0.761 2.592 -1.282
C 0.012 1.348 -0.921
C -1.217 1.080 -1.734
C 0.456 0.545 0.067
O 1.595 0.847 0.750
C -0.191 -0.685 0.507
N 0.347 -1.347 1.457
C -0.312 -2.560 1.889
O 0.553 -3.661 1.763
H 0.101 3.459 -1.222
H 1.115 2.533 -2.313
H 1.614 2.753 -0.630
H -1.744 0.172 -1.458
H -0.952 1.004 -2.791
H -1.915 1.915 -1.643
H 1.697 0.133 1.398
H -1.111 -1.008 0.025
H -1.189 -2.797 1.283
H -0.620 -2.418 2.927
H 1.370 -3.437 2.215

Saddle point (Å), 211 kJ/mol above the start
C 1.075 2.329 -1.342
C 0.127 1.265 -0.885
C -1.153 1.173 -1.653
C 0.467 0.440 0.130
O 1.701 0.566 0.706
C -0.397 -0.590 0.654
N -0.003 -1.406 1.568
C -0.555 -2.793 1.885
O 0.637 -3.410 1.758
H 0.535 3.261 -1.510
H 1.523 2.043 -2.296
H 1.872 2.497 -0.627
H -1.805 0.359 -1.351
H -0.929 1.038 -2.713
H -1.708 2.108 -1.565
H 1.726 0.045 1.513
H -1.414 -0.666 0.296
H -1.326 -3.047 1.145
H -0.994 -2.765 2.890
H 0.991 -1.979 1.680

Product (Å), +88 kJ/mol from the start
C 1.118 2.553 -1.385
C 0.182 1.491 -0.899
C -1.091 1.362 -1.679
C 0.515 0.690 0.130
O 1.766 0.812 0.693
C -0.337 -0.368 0.677
N 0.024 -1.293 1.484
C -0.747 -4.074 1.969
O 0.151 -4.868 1.840
H 0.579 3.489 -1.531
H 1.533 2.271 -2.355
H 1.941 2.714 -0.696
H -1.723 0.538 -1.366
H -0.855 1.214 -2.734
H -1.667 2.286 -1.611
H 1.700 0.636 1.635
H -1.381 -0.349 0.389
H -1.396 -3.790 1.127
H -0.969 -3.597 2.933
H 1.029 -1.252 1.662

Bond lengths, start to saddle to product (Å; atoms in order): N7–C8 1.45, 1.53, 2.93; O9–H20 0.96, 1.48, 3.73; N7–H20 2.45, 1.15, 1.02